Loss of ethane, calculated barrier and reaction energy (gas phase, electronic energies; products apart; closed-shell steps only)

barrier, reaction energy in kcal/mol
CC#CCC(S)CC>>CC.CC#CCC=S  91.8 ± 0.6  +24.4 ± 0.6
CC/C=N\N(C)CC>>C/C=C/N=N/C.CC  68.4 ± 0.6  +14.2 ± 0.6
C=CCSN(C)CC>>C=CCSN=C.CC  75.4 ± 2.1  +12.6 ± 0.6
CCC#CC(O)(F)CC>>CC.CCC#CC(=O)F  89.6 ± 0.6  +7.6 ± 0.6
CCC(O)(OC)SC>>CC.COC(=O)SC  82.2 ± 0.6  -6.9 ± 0.6
CCNC(C)(CC)CC>>CC.CC/N=C(\C)CC  98.5 ± 0.6  +12.6 ± 0.6